Lowest calculated barriers found (electronic energies, gas phase; closed-shell steps only; ±0.03 eV)

From C[C@H]1C[C@@H](N)CC[C@H]1O
  C[C@H]1[CH-][C@@H]([NH3+])CC[C@H]1O   Ea = 3.42 eV; energy change +3.35 eV  ([1,3] hydrogen shift)
  CC[C@H](N)C[C@H](C)C=O   Ea = 3.86 eV; energy change +0.54 eV
  CCCC(N)CCC=O   Ea = 4.09 eV; energy change +0.54 eV